Calculated reactions (gas phase, electronic energies; relative to separate molecules; closed-shell steps only)

{"reactant": "Cln1cccn1.O[C]C1=NS1", "reactions_kj_mol": [{"product": "Cln1cccn1.O=CC1=NS1", "barrier": 16, "error": 3, "type": "hydrogen shift, carried by another molecule"}, {"product": "O[C@@]1(C2=NS2)[C@@H]2C=NN(Cl)[C@@H]21", "barrier": 19, "error": 3, "type": "[2+1] cycloaddition"}]}

{"reactant": "C=C(C#N)[Si-]=[SH+].NC1=N[SiH2]1", "reactions_kj_mol": [{"product": "C=C([Si-]=[SH+])C(=N)N1[SiH2]C1=N", "barrier": 148, "error": 3, "type": "addition"}, {"product": "C=C([Si-]=[SH+])C(=N)NC1=N[SiH2]1", "barrier": 225, "error": 3, "type": "addition"}]}

{"reactant": "C=CC(=C)OCC(C)=N", "reactions_kj_mol": [{"product": "CC(=N)COC1=CCC1", "barrier": 207, "error": 3, "type": "ring closure (ring of 4)"}, {"product": "C=C1OC=C(C)NC1C", "barrier": 235, "error": 3}, {"product": "C=CC1(C)NC(=C)CO1", "barrier": 240, "error": 3}, {"product": "C=C=C1CC(C)(N)CO1", "barrier": 274, "error": 3}, {"product": "CC12CC=C(CN1)OC2", "barrier": 306, "error": 3}]}

{"reactant": "C=C1C=C(O)NC1", "reactions_kj_mol": [{"product": "C=C1C=C([O-])[NH2+]C1", "barrier": 187, "error": 2, "type": "[1,3] hydrogen shift"}, {"product": "C=C1CNC(=O)C1", "barrier": 223, "error": 2, "type": "[1,3] hydrogen shift"}, {"product": "N=C(O)C=C1CC1", "barrier": 251, "error": 2, "type": "[1,5] shift of a group"}, {"product": "CC1=CC(O)=NC1", "barrier": 316, "error": 2, "type": "[1,5] hydrogen shift"}, {"product": "C=C1C=C([OH2+])[N-]C1", "barrier": 327, "error": 2, "type": "[1,3] hydrogen shift"}, {"product": "CC1=CC(=O)NC1", "barrier": 368, "error": 2, "type": "[1,5] hydrogen shift"}]}

{"reactant": "CC1NCOCS1", "reactions_kj_mol": [{"product": "C/C=N/COCS", "barrier": 168, "error": 2}, {"product": "C=O.C=S.CC=N", "barrier": 201, "error": 2}, {"product": "C=CSCOCN", "barrier": 314, "error": 2}]}

{"reactant": "C#CCNC(C)CC", "reactions_kj_mol": [{"product": "C=C=C.CCC(C)=N", "barrier": 183, "error": 2}, {"product": "C#C.C=NC(C)CC", "barrier": 295, "error": 2, "type": "loss of acetylene"}, {"product": "C=C1CNC(CC)C1", "barrier": 335, "error": 2}, {"product": "CC1CCCC=CN1", "barrier": 347, "error": 9}, {"product": "C.C#CC/N=C/CC", "barrier": 360, "error": 9, "type": "loss of methane"}, {"product": "C=C1CN1C(C)CC", "barrier": 378, "error": 2}, {"product": "C#CC/N=C\\C.CC", "barrier": 444, "error": 2, "type": "loss of ethane"}]}

{"reactant": "BC/C=C(\\Cl)[C@@H](C)[C@@H](N)F", "reactions_kj_mol": [{"product": "BC/C=C(\\Cl)C(C)C=N.F", "barrier": 196, "error": 3, "type": "loss of hydrogen fluoride"}, {"product": "BC/C=C(\\Cl)CC.N=CF", "barrier": 442, "error": 3}]}

{"reactant": "C[C@@H]1OCN(P)[C@H](C)[C@H]1O", "reactions_kj_mol": [{"product": "[CH2-][N+]1=[PH2]OC(C)C(O)C1C", "barrier": 259, "error": 3, "type": "[1,3] shift of a group"}, {"product": "C=C[C@H](O)[C@@H](C)N(P)CO", "barrier": 304, "error": 3}, {"product": "C=C[C@@H](O)[C@H](C)OCNP", "barrier": 326, "error": 3}, {"product": "CC1=CC(C)N(P)CO1.O", "barrier": 327, "error": 3, "type": "loss of water"}, {"product": "CCN(P)COC(C)C=O", "barrier": 381, "error": 3}, {"product": "CCOCN(P)C(C)C=O", "barrier": 387, "error": 3}]}